Loss of water: 10 computed examples (gas phase, electronic energies; products apart; closed-shell steps only)

reaction energy, barrier in eV
C[C@@H](N)[C@@H](C=S)CO>>C=C(C=S)C(C)N.O  +0.40 ± 0.02  2.62 ± 0.02
CSC1(O)CN=C=CC1=O>>CSC1=CN=C=CC1=O.O  +0.46 ± 0.03  3.22 ± 0.03
CCC(O)(CS)COC>>CC/C(=C/S)COC.O  +0.69 ± 0.03  3.00 ± 0.03
CC(O)(C#CN)CCO>>C=C(C#CN)CCO.O  +0.60 ± 0.03  2.97 ± 0.03
OCC(O)/N=C(/F)CCl>>O.OC/C=N\C(F)=C\Cl  +1.08 ± 0.03  2.81 ± 0.03
C=C(O)C(CN)COC>>C=C1COCC1CN.O  -0.06 ± 0.03  4.47 ± 0.03
O=C1O[C@@H](NO)C[C@@H]1O>>N=C1CC(O)C(=O)O1.O  -1.35 ± 0.03  2.90 ± 0.03
N=CC1(O)CCC1>>N=C=C1CCC1.O  +1.20 ± 0.02  4.01 ± 0.02
C=C(O)C(C)OC>>C#CC(C)OC.O  +1.35 ± 0.01  3.61 ± 0.01
CCCC(O)/C(C)=C\N>>CCC/C=C(\C)C=N.O  +0.31 ± 0.03  1.61 ± 0.03